[1,3] hydrogen shift: 10 computed examples (gas phase, no zero-point energy; closed-shell steps only)

(barrier, reaction energy; eV)
C=CC(C)(S)/N=C\S → C=CC(C)([S-])/[NH+]=C\S: 1.33 ± 0.03, 1.03 ± 0.02
N#CCC(=O)CC(=O)S → N#CCC(=O)CC(O)=S: 1.40 ± 0.03, 0.14 ± 0.03
CC(C)(C)C(=O)CC(=O)C(F)(F)F → CC(C)(C)/C(O)=C/C(=O)C(F)(F)F: 2.40 ± 0.04, -0.26 ± 0.04
N#Cc1ccc(C(=O)CC=O)cc1 → N#Cc1ccc(/C(O)=C/C=O)cc1: 2.49 ± 0.04, -0.21 ± 0.04
CC#CC(=O)CC=O → CC#C/C(O)=C/C=O: 2.54 ± 0.01, -0.24 ± 0.01
O=CCC(=O)B(O)O → O=C(/C=C/O)B(O)O: 2.61 ± 0.03, 0.08 ± 0.02
CS(=O)C(=O)CC(=O)C#N → CS(=O)C(=O)/C=C(\O)C#N: 2.68 ± 0.03, -0.19 ± 0.03
CC#CC(=O)CC(=O)Cl → CC#CC(=O)/C=C(\O)Cl: 2.96 ± 0.03, 0.13 ± 0.03
COC(=O)CC(=O)S(C)(=O)=O → COC(=O)/C=C(/O)S(C)(=O)=O: 3.03 ± 0.03, 0.25 ± 0.03
CCC(C)C(=N)C(=S)ONC → CC/C(C)=C(/N)C(=S)ONC: 4.09 ± 0.04, 0.04 ± 0.03